Computed barriers and reaction energies (electronic energies, gas phase; products apart; machine-learned potential, ±0.7 kcal/mol)

CCC1=[CH:4]NS[C:3]1(Cl)[N:2]=[CH2:1] → CCC1=[C:3](Cl)SN[CH2:4]1.[CH:1]#[N:2] (loss of hydrogen cyanide): broken C1–H5, N2–C3; formed C4–H5; activation energy 52.5 kcal/mol; ΔE = 6.5 kcal/mol

C=NC1(Cl)C(CC)=C[NH:2][S:1]1 → C=NC1(Cl)C(CC)=C[N-:2][SH+:1]1 ([1,2] hydrogen shift): broken N2–H3; formed S1–H3; activation energy 63.9 kcal/mol; ΔE = 31.5 kcal/mol